Calculated reactions, lowest barriers found (electronic energies, gas phase; reactants and products apart; closed-shell steps only)

**C=C(O)C#C/C(C)=C\NN**
* C=C(O)C=C=C(C)/C=N/N, Ea = 39 ± 1 kcal/mol, ΔE = -10 ± 1 kcal/mol  ([1,5] hydrogen shift)
* C=C(O)C(N)=C=C(C)C=N, Ea = 50 ± 2 kcal/mol, ΔE = -27 ± 1 kcal/mol  ([1,5] shift of a group)
* CC1=C=C=C(O)CC1NN, Ea = 83 ± 1 kcal/mol, ΔE = 36 ± 1 kcal/mol  (ring closure (ring of 6))

---

**C/C(=C/N)CN.CC1=C2CC12C**
* C[C@@H](CN)[C@H](N)[C@]1(C)C2=C[C@@]21C, Ea = 27 ± 1 kcal/mol, ΔE = -13 ± 1 kcal/mol  (addition)

---

**C[C@@]1([C@@]2(N)CCCSC2)NO1**
* CC(N)=O.N=C1CCCSC1, Ea = 37 ± 2 kcal/mol, ΔE = -47 ± 1 kcal/mol
* C/C(=[NH+]/[O-])C1(N)CCCSC1, Ea = 48 ± 1 kcal/mol, ΔE = -3 ± 1 kcal/mol  (ring opening)

---

**C=C1NN2CC12.C=CCCOC**
* COCCCCCC1=C2CN2N1, Ea = 49 ± 1 kcal/mol, ΔE = 11 ± 1 kcal/mol  (addition)

---

**C[C@@H]1C(=O)[C@H]1NS**
* C/C=C([O-])\C=[NH+]\S, Ea = 7 ± 1 kcal/mol, ΔE = -1 ± 1 kcal/mol  (ring opening)
* CCC1NSC1=O, Ea = 51 ± 1 kcal/mol, ΔE = -37 ± 1 kcal/mol

---

**NCC(O)S.O=C(F)N=S**
* N=S.NCC(S)OC(=O)F, Ea = 39 ± 2 kcal/mol, ΔE = -7 ± 2 kcal/mol